Computed reactant, transition state and product (gas phase, no zero-point energy; ±1.2 kcal/mol)

O=C(NB(O)O)Nc1ccc(C(F)(F)F)cc1 → [O-]/C(=N\c1ccc(C(F)(F)F)cc1)[NH2+]B(O)O ([1,3] hydrogen shift)

Start (Å)
N 1.01 -0.43 0.46
C 1.36 0.47 1.42
O 0.72 1.49 1.66
N 2.51 0.14 2.11
C -0.11 -0.40 -0.39
C -1.15 0.52 -0.27
C -2.23 0.45 -1.15
C -2.27 -0.51 -2.14
C -3.45 -0.63 -3.06
F -3.08 -0.83 -4.33
F -4.22 0.47 -3.04
F -4.25 -1.66 -2.72
C -1.23 -1.43 -2.27
C -0.16 -1.37 -1.40
B 3.09 0.96 3.16
O 4.22 0.46 3.72
O 2.54 2.13 3.54
H 1.63 -1.20 0.30
H 2.97 -0.72 1.88
H -1.12 1.27 0.50
H -3.03 1.16 -1.05
H -1.26 -2.18 -3.04
H 0.65 -2.08 -1.50
H 4.56 1.04 4.40
H 1.74 2.30 3.02

Saddle point (Å), 56.2 kcal/mol above the start
N 0.86 -0.40 0.64
C 0.90 0.29 1.78
O 0.26 1.14 2.36
N 2.24 -0.23 2.28
C -0.19 -0.36 -0.28
C -1.30 0.48 -0.15
C -2.31 0.44 -1.10
C -2.22 -0.43 -2.19
C -3.34 -0.52 -3.18
F -2.89 -0.71 -4.42
F -4.10 0.58 -3.19
F -4.16 -1.55 -2.91
C -1.11 -1.26 -2.33
C -0.10 -1.22 -1.38
B 3.23 0.79 2.74
O 4.47 0.33 3.02
O 2.86 2.08 2.87
H 2.09 -0.73 1.13
H 2.11 -0.98 2.95
H -1.36 1.15 0.69
H -3.17 1.09 -1.00
H -1.04 -1.93 -3.17
H 0.76 -1.86 -1.48
H 5.04 1.03 3.35
H 1.91 2.19 2.77

Product (Å), 37.4 kcal/mol from the start
N 0.89 -0.61 0.56
C 0.99 0.14 1.59
O 0.40 1.07 2.16
N 2.30 -0.30 2.37
C -0.20 -0.47 -0.32
C -1.27 0.41 -0.16
C -2.29 0.44 -1.10
C -2.25 -0.39 -2.21
C -3.37 -0.39 -3.21
F -2.93 -0.55 -4.46
F -4.08 0.74 -3.18
F -4.24 -1.39 -2.98
C -1.19 -1.27 -2.38
C -0.17 -1.31 -1.45
B 3.19 0.87 2.79
O 4.51 0.58 2.79
O 2.63 2.03 3.13
H 2.77 -0.98 1.78
H 1.96 -0.79 3.19
H -1.31 1.06 0.70
H -3.12 1.12 -0.97
H -1.15 -1.92 -3.25
H 0.67 -1.98 -1.57
H 5.05 1.33 3.04
H 1.66 1.98 2.93

Changing bonds at start, saddle and product (Å; atoms numbered as listed): N1-H18 1.00, 1.37, 2.27; N4-H18 2.42, 1.26, 1.02